Computed reactions, easiest found (gas phase, electronic energies; relative to separate molecules; ±0.8 kcal/mol)

Reactions of C=NCN(C)S.FOC1=CCC1

| product | barrier (kcal/mol) | reaction energy (kcal/mol) |
|---|---|---|
| CN(S)CNCC1(OF)C=CC1 | 41.9 | -21.0 |